Isomers, calculated energies in kJ/mol (electronic energies, gas phase; best shapes found; ±3 kJ/mol)

C=C/C(C[SiH2]OC)=N/[SiH3] < COC1C[SiH2]C/C1=N\[SiH3] < COC(=C=N[SiH3])C[SiH2]C
0, 69, 165